Loss of methanol, calculated barrier (electronic energies, gas phase; closed-shell steps only; ±0.5 kcal/mol)

barrier in kcal/mol
C=CCC(O)(OC)OC | C=CCC(=O)OC.CO | 38
COC(C)(O)[SiH3] | CC(=O)[SiH3].CO | 44
COC(C)(O)c1cccs1 | CC(=O)c1cccs1.CO | 44
COC(O)C[SiH3] | CO.O=CC[SiH3] | 46
COC(O)(Br)CC#N | CO.N#CCC(=O)Br | 46
COCC(C)(O)OC | CO.COCC(C)=O | 47
COCCC(O)(OC)C1CCC1 | CO.COCCC(=O)C1CCC1 | 47
COC(O)(Cl)Cc1ccncc1 | CO.O=C(Cl)Cc1ccncc1 | 50
COCCC(N)(O)OC | CO.COCCC(=N)O | 53
COC(O)C[SiH3] | CO.O/C=C/[SiH3] | 66